Computed reactions and their energies (electronic energies, gas phase; products apart; from a machine-learned potential, ±0.7 kcal/mol)

CC#CCOC(=S)CC(F)(F)F

| product | reaction energy (kcal/mol) | kind |
|---|---|---|
| C=C=C(C)SC(=O)CC(F)(F)F | -11.9 | [3,3] sigmatropic shift |
| CC#CCOC(=S)C=C(F)F.F | +28.0 | loss of hydrogen fluoride |

CCOC(=S)CCC(C)=O

| product | reaction energy (kcal/mol) | kind |
|---|---|---|
| CCOC1=CCC(C)(O)S1 | +10.0 |  |
| CCOC1(S)CC=C(C)O1 | +13.9 |  |
| C=C.CC(=O)CCC(=O)S | +16.7 | loss of ethylene |
| CCO/C(S)=C\CC(C)=O | +18.6 | [1,3] hydrogen shift |
| C=C(O)CCC(=S)OCC | +12.7 | [1,3] hydrogen shift |
| CCOC(=S)C/C=C(/C)O | +9.0 | [1,3] hydrogen shift |
| CC(=O)CC=C=S.CCO | +38.1 | loss of ethanol |

CC(=O)CCOC(=S)CCl

| product | reaction energy (kcal/mol) | kind |
|---|---|---|
| C=CC(C)=O.O=C(S)CCl | +12.7 |  |
| CC(=O)CCO/C(S)=C\Cl | +15.4 | [1,3] hydrogen shift |
| C=CC(C)=O.OC(=S)CCl | +15.5 |  |
| CC(=O)CC=O.S=CCCl | +23.3 |  |
| C/C(O)=C/COC(=S)CCl | +6.9 | [1,3] hydrogen shift |